[4+2] cycloaddition, calculated (gas phase, electronic energies; relative to separate molecules)

barrier, reaction energy in kcal/mol
C#CC#CN=C.O=CC(Cl)CS → C=NC1=C=C=CO[C@H]1[C@H](Cl)CS: 40.2 ± 0.8, +10.5 ± 0.9
C=C1C(=O)C1P.C=C1SC12CO2 → P[C@H]1C2=C1OC[C@]1(C2)S[C@]12CO2: 31.2 ± 0.9, -20.3 ± 0.9
C#CC(=C)N=O.C=C[SiH](C)S → C[Si@H](S)[C@H]1C=C=C(N=O)CC1: 23.2 ± 2.1, -22.5 ± 0.8
C=C1NS1.C=CC1=NNO1 → C1=C2ONN2CC2(C1)NS2: 29.7 ± 0.7, -28.8 ± 0.7
C#CC#CN=C.O=CC(Cl)CS → C=NC1=C=C=CO[C@H]1[C@@H](Cl)CS: 38.3 ± 0.8, +7.5 ± 0.9
C#CC(=C)N=O.C=C[SiH](C)S → C[Si@H](S)[C@H]1CC=C=C(N=O)C1: 26.7 ± 0.8, -20.7 ± 0.8
ClC1=CC12CS2.OC=C=C=CP → O[C@H]1C#C[C@@H](P)[C@@H]2[C@@]1(Cl)[C@]21CS1: 17.8 ± 0.8, -36.4 ± 0.9
C/C(C=N)=C/N.O=C1CC=C1Br → CC1=CN[C@]2(CC=C2Br)O[C@@H]1N: 35.1 ± 0.8, -12.7 ± 0.8
C=C=CC(=O)P.NC1=C(F)CC1 → C=C1C=C(P)O[C@]2(N)CC[C@]12F: 14.9 ± 0.8, -51.7 ± 0.9
C=C1NS1.C=CC1=NNO1 → C1=C2ONN2C2(CC1)NS2: 29.5 ± 0.7, -30.1 ± 0.7
ClC1=CC12CS2.OC=C=C=CP → O[C@H]1C#C[C@H](P)[C@@H]2[C@@]1(Cl)[C@@]21CS1: 19.3 ± 0.8, -37.8 ± 0.9
FC/C=C/CCl.N=C=C(S)C=N → N=C1C(S)=CN[C@H](CF)[C@H]1CCl: 23.8 ± 0.8, -56.2 ± 0.8